Calculated reactions (gas phase, electronic energies; reactants and products apart; ±3 kJ/mol)

reactant: C(CC1CCC1)=[C:1]=[O:2].[N+](=[NH:3])=[N-:4]
product: C(/CC1CCC1)=[C:1]1/[O:2][N:4]=N[NH:3]1
bonds: formed C1–N3, O2–N4
barrier: 86 kJ/mol
reaction energy: 5 kJ/mol

reactant: O=[C:2]=[CH:1]CC1CCC1.[N+](=[NH:3])=[N-:4]
product: O=[C:2]1[CH:1](CC2CCC2)[N:4]=N[NH:3]1
bonds: formed C1–N4, C2–N3
barrier: 99 kJ/mol
reaction energy: -175 kJ/mol

reactant: O=[C:2]=[CH:1]CC1CCC1.[N+](=[NH:3])=[N-:4]
product: O=[C:2]([CH2:1]CC1CCC1)[N:4]=[N+]=[N-:3]
bonds: broken N3–H5; formed C1–H5, C2–N4
barrier: 99 kJ/mol
reaction energy: -149 kJ/mol

reactant: O=[C:2]=[CH:1]CC1CCC1.[N+](=[NH:3])=[N-:4]
product: O=[CH:2][CH:1](CC1CCC1)[N:4]=[N+]=[N-:3]
bonds: broken N3–H5; formed C1–N4, C2–H5
barrier: 176 kJ/mol
reaction energy: -68 kJ/mol

reactant: N=[N+]=[N-:3].O=[C:2]=[CH:1]CC1CCC1
product: N=N/[N:3]=[CH:1]\CC1CCC1.[O+]#[C-:2]
bonds: broken C1–C2; formed C1–N3
barrier: 177 kJ/mol
reaction energy: -23 kJ/mol